Computed reactions, easiest found (electronic energies, gas phase; products apart; closed-shell steps only)

reaction, barrier, reaction energy (kcal/mol)
OSCC1=C2OOC2O1>>O=CC(=O)C(=O)CSO  2 ± 2  -134 ± 1
N#CC(C=N)(CN)CCF>>C=N.N=C=C(C=N)CCF  48 ± 1  44 ± 1
N#CC(C=N)(CN)CCF>>N#C[C@@]1(CCF)CN[C@@H]1N  60 ± 1  5 ± 1
N#CC(C=N)(CN)CCF>>C=CC(C#N)(C=N)CN.F  64 ± 1  13 ± 1
N#CC(C=N)(CN)CCF>>C=CF.N=C=C(C=N)CN  72 ± 1  44 ± 1
N#CC(C=N)(CN)CCF>>N=CC1(CCF)CNC1=N  89 ± 1  11 ± 1
N#CC(C=N)(CN)CCF>>N#C[C@@]1(CN)CN[C@@H](F)C1  94 ± 2  -17 ± 1
C/C=C/OC#CCN>>C#CC.NCC=C=O  45 ± 1  -3 ± 1
C/C=C/OC#CCN>>C#CO/C=C/C.C=N  81 ± 1  24 ± 1
C/C=N/C(N)(CC)CO>>C=O.CC/N=C(\N)CC  50 ± 1  15 ± 1
C/C=N/C(N)(CC)CO>>CC[C@@]1(N)CO[C@H](C)N1  58 ± 1  -6 ± 1
C/C=N/C(N)(CC)CO>>C=C.CC/N=C(\N)CO  61 ± 1  19 ± 1
C/C=N/C(N)(CC)CO>>CC=N.CCC(=N)CO  65 ± 1  16 ± 1
C/C=N/C(N)(CC)CO>>C/C=C(CO)\N=C\C.N  76 ± 1  18 ± 1
C/C=N/C(N)(CC)CO>>C/C=N/C(N)CC.C=O  98 ± 1  22 ± 1
CO[C@@H]1SCO[C@H](S)O[C@@H]1C>>CO[C@H](SCO)[C@@H](C)OC=S  37 ± 1  3 ± 1
CO[C@@H]1SCO[C@H](S)O[C@@H]1C>>CO[C@H](SCOC=S)[C@@H](C)O  42 ± 1  3 ± 1
C=C=C(CCl)[SiH2]C=O>>C#C[C@@]1(CCl)[SiH2][C@H]1O  47 ± 1  24 ± 1
C=C=C(CCl)[SiH2]C=O>>C#CC(=C)[SiH2]C=O.Cl  54 ± 1  21 ± 1
C=C=C(CCl)[SiH2]C=O>>C=C1/C(=C\Cl)[SiH2]C1O  57 ± 1  -5 ± 1
C=C=C(CCl)[SiH2]C=O>>C=C1/C(=C/Cl)[SiH2]C1O  58 ± 1  -4 ± 1
C=C=C(CCl)[SiH2]C=O>>C=C=C(CCl)/[SiH]=C/O  58 ± 1  23 ± 1
CNC1(C)CNP1>>C[NH2+]C1(C)CN[P-]1  51 ± 1  40 ± 1
CNC1(C)CNP1>>C=N.CNC(C)=P  65 ± 2  18 ± 1
CC(O)C#COCO>>C=O.CC(O)C=C=O  24 ± 1  -16 ± 1
CC(O)C#COCO>>CC(O)C(=C=O)CO  45 ± 1  -36 ± 1
CC(O)C#COCO>>C=O.CC(O)C#CO  48 ± 1  17 ± 1
CC(O)C#COCO>>C=CC#COCO.O  70 ± 1  12 ± 1
CC(O)C#COCO>>C#COCO.CC=O  78 ± 1  16 ± 1
CCN(N)C1=CCC1(C)C>>C=CC(=C(C)C)N(N)CC  39 ± 1  0 ± 1
CCN(N)C1=CCC1(C)C>>C/C=N\C1=CCC1(C)C.N  78 ± 1  -8 ± 1
CCN(N)C1=CCC1(C)C>>C.CCN(N)C1=CC=C1C  100 ± 2  53 ± 1
CCC(=C=O)CS>>C=C(CC)C(=O)S  40 ± 1  -13 ± 1
CCC(=C=O)CS>>CCC(C#[O+])C[S-]  44 ± 1  35 ± 2
CCC(=C=O)CS>>CCC1CSC1=O  45 ± 1  -20 ± 1
CCC(=C=O)CS>>C=S.CCC#CO  59 ± 1  57 ± 1
CCC(=C=O)CS>>O=CC1(CS)CC1  62 ± 2  2 ± 1
CCC(=C=O)CS>>CCC1=C(O)SC1  69 ± 1  4 ± 1
C/C=C1\CC(=O)N1>>C=C=O.CC=C=N  66 ± 1  42 ± 1
C/C=C1\CC(=O)N1>>CCC(=N)C=C=O  90 ± 1  6 ± 1
C=C1CCSSC1C>>C=CC(=C)C(C)[SH]=S  58 ± 1  37 ± 1
C=C1CCSSC1C>>C=C(CCS)C(C)=S  71 ± 2  18 ± 1